Computed barriers for different R in [R]C=CCO (electronic energies, gas phase; closed-shell steps only; lowest routes found; from a machine-learned potential)

R = carbamoyl: NC(=O)/C=C/CO → NC(=O)[C@@H]1C[C@H]1O

| R | barrier (kcal/mol) | reaction energy (kcal/mol) |
|---|---|---|
| carbamoyl | 78 ± 2 | 5 ± 1 |
| methyl | 80 ± 2 | 7 ± 1 |
| hydroxymethyl | 80 ± 2 | 6 ± 1 |
| trimethylsilyl | 79 ± 2 | 6 ± 1 |
| fluoromethyl | 81 ± 2 | 5 ± 1 |